Isomers by computed energy, kcal/mol (electronic energies, gas phase; best shapes found; from a machine-learned potential, ±0.5 kcal/mol)

| isomer | energy |
|---|---|
| C=CC(O)SSC | 0.0 |
| CSS/C=C/CO | 2.8 |
| CSS[C@H]1O[C@@H]1C | 8.8 |
| C=CC(SC)SO | 14.6 |

| isomer | energy |
|---|---|
| C/N=C/C=N/B(C)C | 0.0 |
| CB1CNC(C)C=N1 | 1.3 |
| C[B-]12CNC(C=[NH+]1)C2 | 4.3 |
| CNC1C=NB(C)C1 | 4.7 |
| C=NB(C)C/C=N/C | 6.1 |
| C=C(/C=N\BC)NC | 7.1 |
| [C-]#[N+]B(C)CCNC | 10.1 |
| C[NH2+]C1C=N[B-](C)=C1 | 44.4 |

| isomer | energy |
|---|---|
| C=C1C=COC1CC | 0.0 |
| C=C(/C=C\O)/C=C/C | 9.4 |
| CCC1C/C1=C/C=O | 20.9 |
| CCC1=C(/C=C\O)C1 | 37.0 |
| CCC1CC1=C=CO | 45.7 |

| isomer | energy |
|---|---|
| NC1CCN(P)C1 | 0.0 |
| CC(=N)CCNP | 0.8 |
| C=C(N)CCNP | 3.4 |
| CC1(N)CCN1P | 9.0 |